Calculated start, saddle point and product (electronic energies, gas phase; from a machine-learned potential, ±2 kJ/mol)

C[SiH2]N(N)CCO → C[SiH](N)NCCO

Start (Å)
C -0.4 -2.8 1.0
Si -0.6 -1.0 1.2
N 0.3 -0.2 -0.0
N -0.2 -0.5 -1.3
C 0.9 1.1 0.1
C 0.1 2.3 -0.4
O 0.4 2.7 -1.7
H -0.8 -3.2 0.1
H 0.6 -3.1 1.1
H -1.0 -3.3 1.8
H -2.0 -0.7 1.2
H -0.0 -0.5 2.5
H -0.8 0.2 -1.7
H 0.6 -0.6 -2.0
H 1.9 1.1 -0.5
H 1.2 1.2 1.2
H -0.9 2.1 -0.3
H 0.4 3.2 0.2
H 0.3 1.9 -2.3

Saddle point (Å), 241 kJ/mol above the start
C -0.6 -2.8 0.5
Si -0.6 -0.9 0.6
N 0.8 -0.1 0.4
N -0.5 -0.5 -1.2
C 1.2 1.3 0.5
C 0.2 2.3 -0.2
O 0.5 2.4 -1.6
H -1.2 -3.2 -0.3
H 0.5 -3.1 0.3
H -0.9 -3.2 1.5
H -1.9 -0.3 0.9
H 0.1 -0.8 2.1
H -1.0 0.2 -1.7
H -0.1 -1.2 -2.0
H 2.2 1.5 0.2
H 1.1 1.5 1.6
H -0.8 2.0 0.0
H 0.4 3.3 0.2
H 0.6 1.4 -1.9

Product (Å), -253 kJ/mol from the start
C -0.5 -2.6 0.4
Si -0.7 -0.8 0.0
N 0.7 -0.1 0.8
N -0.7 -0.4 -1.6
C 1.0 1.3 1.0
C 0.3 2.2 0.1
O 0.7 2.1 -1.3
H -1.3 -3.2 -0.1
H 0.4 -3.0 -0.0
H -0.6 -2.9 1.5
H -2.0 -0.3 0.5
H 1.3 -0.7 1.3
H -1.6 -0.4 -2.1
H -0.1 -0.9 -2.3
H 2.1 1.4 0.8
H 0.8 1.6 2.0
H -0.8 2.1 0.2
H 0.5 3.3 0.4
H 0.2 1.3 -1.6

Changing bonds at start, saddle and product (Å; atoms numbered as listed): Si2–H12 1.48, 1.62, 2.32; N3–N4 1.42, 2.17, 2.82; Si2–N4 2.61, 1.86, 1.73; N3–H12 2.54, 2.01, 1.01